Computed activation energies (gas phase, electronic energies; relative to separate molecules; closed-shell steps only)

CO[C@@:1]1(C)[CH2:2][C@:3](C)(CN)[C@@H:4]1Cl → C/[C:3](CN)=[CH:4]/Cl.CO[C:1](C)=[CH2:2] (retro-[2+2] cycloaddition): broken C1–C4, C2–C3; activation energy 68.8 ± 2.1 kcal/mol

CO[C@@:1]1(C)[CH2:2][C@:3](C)(CN)[C@@H:4]1Cl → CO/[C:1](C)=[CH:4]/Cl.C[C:3](CN)=[CH2:2] (retro-[2+2] cycloaddition): broken C1–C2, C3–C4; activation energy 69.9 ± 2.1 kcal/mol

CC1=C(F)[CH:1]([F:2])OP[NH:3]1 → CC1=[N:3]PO[CH:1]=C1F.[FH:2] (loss of hydrogen fluoride): broken C1–F2, N3–H4; formed F2–H4; activation energy 49.8 ± 0.6 kcal/mol

CC1=C(F)C(F)[O:1][PH:2][NH:3]1 → C/C(=C(\F)C(F)[OH:1])[N:3]=[PH:2] (rearrangement): broken O1–P2, N3–H4; formed O1–H4; activation energy 68.8 ± 0.8 kcal/mol

CCCC1[CH2:2][S:3]1.C[O:1]COCBr → CCCC([CH2:2][O+:1](C)COCBr)[S-:3] (two become one): broken C2–S3; formed O1–C2; activation energy 61.3 ± 0.8 kcal/mol

CN1C[CH2:1]O1.NC(/C=[CH:3]/Cl)=[O:2] → CN1C[C@H:1]([C@H:3](Cl)/C=C(/N)[OH:2])O1 (addition): broken C1–H4; formed C1–C3, H4–O2; activation energy 56.3 ± 0.8 kcal/mol

CC/[C:3](Br)=[N:4]/O.CC[C:1]1=C(Cl)[NH:2]O1 → CC[C@:1]1([C@:3](Br)(CC)[NH:4]O)O[N:2]=C1Cl (addition): broken N2–H5; formed C1–C3, H5–N4; activation energy 31.5 ± 0.9 kcal/mol

CC/[C:3](Br)=N/[OH:4].CC[C:1]1=[C:2](Cl)NO1 → CC[C@H:1]1ON[C@:2]1(Cl)[C@@:3](Br)(CC)N=[O:4] (addition): broken O4–H5; formed C1–H5, C2–C3; activation energy 33.2 ± 0.9 kcal/mol

C1[C@@H]2C[NH:3]O[C@H]12.CNC[CH2:1][CH:2]=O → CNC[CH3:1].O=[CH:2][N:3]1C[C@H]2C[C@H]2O1 (exchange): broken C1–C2, N3–H4; formed C1–H4, C2–N3; activation energy 66.4 ± 0.9 kcal/mol

CCC[C@H:1]1C[C@:2]1(C)[OH:3] → CCC[CH2:1]C[C:2](C)=[O:3] (rearrangement): broken C1–C2, O3–H4; formed C1–H4; activation energy 68.2 ± 0.3 kcal/mol

C[BH2-:3][O+:2]1C[C@@H:1]1[C@@H]1CO1 → C[BH:3][O:2]C[CH2:1]C1CO1 (rearrangement): broken C1–O2, B3–H4; formed C1–H4; activation energy 37.5 ± 0.6 kcal/mol

C[BH2-:3][O+:1]1[C@@H]([C@@H]2CO2)[CH2:2]1 → C[BH:3][O:1][C@@H]([C@@H]1CO1)[CH3:2] (rearrangement): broken O1–C2, B3–H4; formed C2–H4; activation energy 42.3 ± 0.6 kcal/mol

C[BH2-][O+]1C[C@@H:1]1[C@@H:2]1C[O:3]1 → C[BH2-][O+]1C/[C:1]1=[CH:2]/C[OH:3] (rearrangement): broken C1–H4, C2–O3; formed O3–H4; activation energy 69.5 ± 0.6 kcal/mol

NC[CH:1]1C(NO)=C[O:2]1 → NC/[CH:1]=C(/C=[O:2])NO (ring opening): broken C1–O2; activation energy 26.2 ± 0.6 kcal/mol

NC[CH:1]1C(NO)=C[O:2]1 → NC/[CH:1]=C(\C=[O:2])NO (ring opening): broken C1–O2; activation energy 27.8 ± 0.6 kcal/mol

ONC1=[CH:4]O[CH:3]1[CH2:2][NH2:1] → ONC1=[CH:3]O[CH2:4]1.[NH:1]=[CH2:2] (fragmentation): broken N1–H5, C2–C3; formed C4–H5; activation energy 55.6 ± 0.6 kcal/mol

CO[C@]1(C)CC[NH:1][O:2][C@@:3]1(C)Cl → COC1(C)CC[NH+:1]([O-:2])[C:3]1(C)Cl ([1,2] shift of a group): broken O2–C3; formed N1–C3; activation energy 57.3 ± 2.2 kcal/mol

CO[C@@]1(C)CC[NH:1][O:2][C@:3]1(C)[Cl:4] → COC(C)(CC[NH:1][Cl:4])[C:3](C)=[O:2] (rearrangement): broken N1–O2, C3–Cl4; formed N1–Cl4; activation energy 63.1 ± 2.1 kcal/mol

CO[C@]1(C)[C@@](C)(Cl)O[NH:3][CH2:2][CH2:1]1 → CO[C@](C)([C@@](C)(Cl)O[NH2:3])[CH:1]=[CH2:2] (rearrangement): broken C1–H4, C2–N3; formed N3–H4; activation energy 84.8 ± 0.8 kcal/mol

CO[C@@]1(C)[C@](C)(Cl)O[NH:3][CH2:2][CH2:1]1 → COC(C)(C(C)(Cl)O[N:3]=[CH2:2])[CH3:1] (rearrangement): broken C1–C2, N3–H4; formed C1–H4; activation energy 110.5 ± 0.8 kcal/mol

C[C@]1(Cl)ON[CH2:4][CH2:3][C@:2]1(C)[O:1]C → CC(Cl)(ON[CH:4]=[CH2:3])[C-:2](C)[OH+:1]C (rearrangement): broken C2–C3, C4–H5; formed O1–H5; activation energy 116.2 ± 0.9 kcal/mol

C[C:2](C1O[CH2:4]C=[N:3]1)=[CH2:1] → C[C:2]1([CH3:1])C2O[CH:4]=C[N:3]21 (rearrangement): broken C4–H5; formed C1–H5, C2–N3; activation energy 51.6 ± 0.6 kcal/mol

C=C(C)[CH:1]1N=[CH:2][CH2:3][O:4]1 → C=C(C)/[CH:1]=N/[CH2:2][CH:3]=[O:4] (rearrangement): broken C1–O4, C3–H5; formed C2–H5; activation energy 55.6 ± 0.6 kcal/mol

C=C(C)[CH:1]1N=[CH:2][CH2:3][O:4]1 → C=C(C)/[CH:1]=N\[CH2:2][CH:3]=[O:4] (rearrangement): broken C1–O4, C3–H5; formed C2–H5; activation energy 58.8 ± 0.6 kcal/mol

C=[C:1]([CH3:2])[CH:3]1N=[CH:4]CO1 → C1O[CH:3]=N[CH2:4]1.C=[C:1]=[CH2:2] (fragmentation): broken C1–C3, C2–H5; formed C4–H5; activation energy 71.0 ± 0.6 kcal/mol

C[C:2](=[CH2:1])[CH:3]1N=[CH:4]CO1 → C1O[CH:3]=N[CH2:4]1.C[C:2]#[CH:1] (fragmentation): broken C1–H5, C2–C3; formed C4–H5; activation energy 72.0 ± 0.6 kcal/mol

COB(C)[C:2](=C=[CH:1]C)[CH:3](O)[OH:4] → COB(C)[C:2]#C[CH2:1]C.O[CH:3]=[O:4] (loss of formic acid): broken C2–C3, O4–H5; formed C1–H5; activation energy 37.9 ± 0.8 kcal/mol

CC=C=C(B(C)OC)[CH:1]([OH:2])[OH:3] → CC=C=C(B(C)OC)[CH:1]=[O:2].[OH2:3] (loss of water): broken C1–O3, O2–H4; formed O3–H4; activation energy 49.5 ± 0.8 kcal/mol

CC=C=C(C(O)O)[B:1](C)[O:2][CH3:3] → CC=C=C(C(O)O)[BH:1]C.[O:2]=[CH2:3] (loss of formaldehyde): broken B1–O2, C3–H4; formed B1–H4; activation energy 66.2 ± 0.8 kcal/mol

CO[B:3](C)[C:2](=C=C[CH3:1])C(O)O → CO[BH:3]C.OC(O)[C:2]#CC=[CH2:1] (fragmentation): broken C1–H4, C2–B3; formed B3–H4; activation energy 79.0 ± 0.8 kcal/mol